Loss of hydrogen chloride: 12 computed examples (gas phase, no zero-point energy; products apart; closed-shell steps only; from a machine-learned potential, ±0.03 eV)

(barrier, reaction energy; eV)
CNC(Cl)N(C#N)ONN | C/N=C/N(C#N)ONN.Cl | 1.24 | 0.47
C=C=C(C=O)C(N)(Cl)C=N | C=C=C(C=O)C(=N)C=N.Cl | 1.23 | 0.41
CCOCC(N)(Cl)CC | CCOCC(=N)CC.Cl | 0.92 | 0.71
CC(C)CC(Cl)CO | CC(C)/C=C/CO.Cl | 2.52 | 0.84
C=C=C(CC(=O)S)C(C)Cl | C=C=C(C=C)CC(=O)S.Cl | 2.29 | 0.76
C[C@H]1/C(=C/Br)C[Si@H](Br)[C@@]1(C)Cl | C=C1[C@@H](C)/C(=C/Br)C[Si@@H]1Br.Cl | 2.13 | 0.91
CO[C@H]1C[C@@H](Cl)C(=S)O1 | COC1C=CC(=S)O1.Cl | 2.63 | 0.54
NC(=S)C(Cl)NO | Cl.NC(=S)/C=N/O | 1.07 | 0.10
C[C@H]1NNN[C@@]1(Cl)Br | CC1NNN=C1Br.Cl | 1.29 | 0.34
CC(CF)C(O)(Cl)Cl | CC(CF)C(=O)Cl.Cl | 1.47 | -0.01
CCC(Cl)(CS)OC | CC/C(=C/S)OC.Cl | 1.49 | 0.86
O[C@](F)(Cl)[C@H](F)PS | Cl.O=C(F)C(F)PS | 1.49 | 0.01